Reactions found by calculation (gas phase, no zero-point energy; machine-learned potential, ±0.8 kcal/mol)

CCN(C)/C([CH2:3][N:2]=C=[CH2:1])=[CH:4]/C → CCN(C)C(=[CH2:3])[CH:4](C)[CH2:1]C#[N:2] ([3,3] sigmatropic shift): broken N2–C3; formed C1–C4; reaction energy -32.3 kcal/mol; Ea = 25.8 kcal/mol

C=[C:1]=[N:2]C/[C:3](N(C)CC)=[CH:4]\C → C=[C:1]1[N:2]2C[C@:3]2(N(C)CC)[C@@H:4]1C (rearrangement): formed C1–C4, N2–C3; reaction energy 9.4 kcal/mol; Ea = 36.6 kcal/mol

C=[C:1]=[N:2]C/[C:3](=C\[CH3:4])N(C)CC → C=[CH:1][N:2]1C[C:3]1(C=[CH2:4])N(C)CC (rearrangement): broken C4–H5; formed C1–H5, N2–C3; reaction energy 10.5 kcal/mol; Ea = 42.5 kcal/mol